[1,3] hydrogen shift: 17 computed examples (electronic energies, gas phase; closed-shell steps only; from a machine-learned potential)

(reaction energy, barrier; kcal/mol)
- CN(C)/C(N)=C\Cl → CN(C)/C([NH3+])=[C-]\Cl: 61 ± 1, 68 ± 1
- CCO[C@H](O)[C@@H](CCl)CC=S → CCO[C@H](O)[C@H](/C=C/S)CCl: 2 ± 1, 66 ± 1
- N/N=C/ON → NO/[C-]=N/[NH3+]: 46 ± 1, 52 ± 1
- C=CC/C=C\C(=O)F → C=CCC=C=C(O)F: 42 ± 1, 84 ± 1
- CC/C(F)=C(/Cl)Br → C/C=C(\F)C(Cl)Br: -2 ± 1, 79 ± 1
- C=CC(N)(S)C/C=C/C → C=CC([NH3+])([S-])C/C=C/C: 20 ± 1, 33 ± 1
- NCC(=O)C=C(N)N → NCC(O)=C=C(N)N: 39 ± 1, 74 ± 1
- C=CC(F)(S)CC(N)=S → C=CC(F)(S)CC(=N)S: 15 ± 1, 45 ± 1
- CB(O)NC(=O)NC(O)O → CB(O)/N=C(/O)NC(O)O: 24 ± 1, 55 ± 1
- COC(OC)C(=S)CF → COC(OC)=C(S)CF: -1 ± 1, 69 ± 1
- C[SiH2]/C(=C/S)COC(C)Cl → C[SiH2][C@H](C=S)CO[C@@H](C)Cl: 0 ± 1, 64 ± 1
- C/C(=N\N)C(C=O)CS → C/C(NN)=C(/C=O)CS: -1 ± 1, 55 ± 1
- C=C(O)C(C)([SiH3])CO → CC(=O)C(C)([SiH3])CO: -13 ± 1, 56 ± 1
- C=CC(OC)C(=O)C=C=CS → C=CC(OC)C(=O)/C=C\C=S: -16 ± 1, 45 ± 1
- CC(=O)OC[C]O → C=C(O)OC[C]O: 26 ± 1, 75 ± 1
- C=CC(=O)C(=S)N=O → C=C=C(O)C(=S)N=O: 15 ± 2, 73 ± 2
- C/N=C\C1=C(N)NN1 → C[N-]/C=C1\N[NH2+]C1=N: 29 ± 1, 72 ± 1